Computed reactions, easiest found (gas phase, electronic energies; reactants and products apart)

reaction, barrier, reaction energy (kcal/mol)
CC1=CN2C[C@H]1C[C@@H]2S >> C=CS.CC1=CCN=C1  34.8 ± 0.6  +12.3 ± 0.6
CC1=CN2C[C@H]1C[C@@H]2S >> C[C@@H]1C=NC[C@H]1CC=S  38.6 ± 0.6  -6.4 ± 0.6
CC1=CN2C[C@H]1C[C@@H]2S >> CC1=CNCC1CC=S  40.0 ± 0.6  -2.4 ± 0.6
CC1=CN2C[C@H]1C[C@@H]2S >> C[C@]12CN3C[C@H]1C[C@@H]3S2  47.7 ± 2.1  +4.5 ± 0.7
CC1=CN2C[C@H]1C[C@@H]2S >> C[C@@H]1C=NC[C@H]1/C=C/S  59.4 ± 0.6  -5.4 ± 0.6
CC1=CN2C[C@H]1C[C@@H]2S >> CC1=CN(C=S)CC1C  67.1 ± 0.6  -20.7 ± 0.6
CNCC(C)(C=S)CN >> C/N=C/C(C)(CN)CS  41.3 ± 0.6  -7.1 ± 0.6
CNCC(C)(C=S)CN >> C[C@]1(CN)CNC[C@H]1S  49.2 ± 0.6  -14.8 ± 0.6
CNCC(C)(C=S)CN >> C=C(CN)CNC.C=S  66.3 ± 0.6  +30.2 ± 0.6
CNCC(C)(C=S)CN >> CNCC1(C)CNSC1  68.4 ± 0.6  -5.5 ± 0.6
CNCC(C)(C=S)CN >> C=N.CNCC(C)C=S  98.5 ± 0.7  +24.0 ± 0.6
CNCC(C)(C=S)CN >> CNCC(C)CN.[C-]#[S+]  109.6 ± 0.6  +39.2 ± 0.6
C=C/C=C/CCl.[CH2-][S+](C)C >> C=C[CH-]C(CCl)C[S+](C)C  23.6 ± 0.7  -4.3 ± 0.7